Computed reactions and their energies (gas phase, electronic energies; products apart; machine-learned potential, ±1.8 kJ/mol)

**OC(Cl)C1CC1**
→ Cl.O=CC1CC1: reaction energy +36 kJ/mol  (loss of hydrogen chloride)
→ Cl.OC=C1CC1: reaction energy +124 kJ/mol  (loss of hydrogen chloride)
→ CC/C=C(\O)Cl: reaction energy -26 kJ/mol
→ ClC=C1CC1.O: reaction energy +114 kJ/mol  (loss of water)
→ O=C(Cl)C1CC1.[H][H]: reaction energy +64 kJ/mol  (loss of hydrogen)

**O=C(O)C(O)Cl**
→ Cl.O=CC(=O)O: reaction energy +59 kJ/mol  (loss of hydrogen chloride)

**OC(O)Cl**
→ Cl.O=CO: reaction energy -17 kJ/mol  (loss of hydrogen chloride)
→ O.O=CCl: reaction energy +27 kJ/mol  (loss of water)
→ O=C(O)Cl.[H][H]: reaction energy +52 kJ/mol  (loss of hydrogen)

**CC(C)(C)C(O)Cl**
→ CC(C)(C)C=O.Cl: reaction energy +47 kJ/mol  (loss of hydrogen chloride)
→ CC(C)(C)C(=O)Cl.[H][H]: reaction energy +75 kJ/mol  (loss of hydrogen)
→ CC(C)C.O=CCl: reaction energy +59 kJ/mol
→ CC(Cl)C(C)(C)O: reaction energy -6 kJ/mol

**CC#CC(O)Cl**
→ CC#CC=O.Cl: reaction energy +36 kJ/mol  (loss of hydrogen chloride)
→ CC(Cl)=C=CO: reaction energy +1 kJ/mol  ([1,3] shift of a group)
→ C=C=C=CO.Cl: reaction energy +104 kJ/mol  (loss of hydrogen chloride)
→ CC(O)=C=CCl: reaction energy -4 kJ/mol  ([1,3] shift of a group)
→ C/C=C(\Cl)C=O: reaction energy -101 kJ/mol
→ C=C=C=CCl.O: reaction energy +101 kJ/mol  (loss of water)
→ C#CC.O=CCl: reaction energy +41 kJ/mol

**C#CCC(O)Cl**
→ C#CCC=O.Cl: reaction energy +53 kJ/mol  (loss of hydrogen chloride)
→ C#C/C=C\O.Cl: reaction energy +55 kJ/mol  (loss of hydrogen chloride)
→ C=C=C.O=CCl: reaction energy +52 kJ/mol
→ C#C/C=C/O.Cl: reaction energy +70 kJ/mol  (loss of hydrogen chloride)
→ OC1C/C1=C/Cl: reaction energy +46 kJ/mol
→ C#CC(O)CCl: reaction energy +24 kJ/mol
→ C#CC.O=CCl: reaction energy +46 kJ/mol